Isomers by computed energy, kcal/mol (electronic energies, gas phase; best shapes found; from a machine-learned potential)

| isomer | energy |
|---|---|
| NC(=O)CN=O | 0.0 |
| NC(C=O)N=O | 20.9 ± 0.4 |
| NC1(N=O)CO1 | 37.8 ± 0.4 |
| NC1=NOOC1 | 49.9 ± 0.4 |
| NC(C[O-])=[N+]=O | 61.9 ± 2.0 |

| isomer | energy |
|---|---|
| CC1C=COBCC1 | 0.0 |
| C[C@@H]1C[C@H]2BOC[C@@H]12 | 3.2 ± 0.6 |
| C[C@@H]1C[C@H]2[BH2-][O+]=C[C@@H]12 | 40.4 ± 0.6 |

| isomer | energy |
|---|---|
| CC1=CCC=C1C#N | 0.0 |
| C=C1CC(C#N)=C1C | 25.4 ± 0.6 |
| C=C=C(C)C(=C)C#N | 33.5 ± 0.6 |
| C=C1C/C1=C(\C)C#N | 47.5 ± 0.6 |

| isomer | energy |
|---|---|
| CN=C=C=CC=O | 0.0 |
| C=NC#CCC=O | 0.3 ± 0.5 |
| C=NC#CC1CO1 | 23.1 ± 0.5 |
| C=NC1=C=CCO1 | 25.3 ± 0.5 |
| C1=C=NCOCC=1 | 27.3 ± 0.5 |
| C=N[C]/C=C1\CO1 | 34.6 ± 0.5 |